Computed reactions, easiest found (gas phase, electronic energies; reactants and products apart; closed-shell steps only; from a machine-learned potential)

{"reactant": "BOC(NC)C(C)C", "reactions_kcal_mol": [{"product": "CC(C)C1O[BH2-][NH+]1C", "barrier": 13.3, "reaction_energy": 4.9, "error": 0.6, "type": "ring closure (ring of 4)"}, {"product": "[BH3-]O/C(=[NH+]\\C)C(C)C", "barrier": 34.1, "reaction_energy": 17.1, "error": 0.6, "type": "[1,3] hydrogen shift"}, {"product": "BO.C/N=C/C(C)C", "barrier": 42.5, "reaction_energy": 13.1, "error": 0.6}, {"product": "B=O.CNCC(C)C", "barrier": 48.7, "reaction_energy": 0.8, "error": 0.6}, {"product": "BOC=C(C)C.CN", "barrier": 77.5, "reaction_energy": 23.9, "error": 0.6, "type": "loss of methylamine"}]}
{"reactant": "CS(=O)Cc1ccc(F)cc1", "reactions_kcal_mol": [{"product": "C[S+](O)[CH-]c1ccc(F)cc1", "barrier": 49.8, "reaction_energy": 25.8, "error": 0.8, "type": "[1,3] hydrogen shift"}, {"product": "CS(=O)C1C2C=CC(F)=CC21", "barrier": 88.0, "reaction_energy": 36.1, "error": 2.1}, {"product": "[CH2-][S+]1CC2C=CC(F)=CC2O1", "barrier": 94.2, "reaction_energy": 52.4, "error": 0.8}, {"product": "CSCC1=C[C@@H]2O[C@]2(F)C=C1", "barrier": 107.3, "reaction_energy": 23.4, "error": 0.9}]}
{"reactant": "CC1SN(C)N(C#CBr)S1", "reactions_kcal_mol": [{"product": "C/[N+]([S-])=N/C#CBr.CC=S", "barrier": 19.8, "reaction_energy": 17.8, "error": 0.8, "type": "retro-[3+2] cycloaddition"}, {"product": "C/N=S1/C(Br)=C=NSC1C", "barrier": 25.8, "reaction_energy": 6.6, "error": 0.8, "type": "[2,3] sigmatropic shift"}, {"product": "CC(=S)SN(C)N=C=CBr", "barrier": 40.5, "reaction_energy": -22.8, "error": 0.7}]}
{"reactant": "NC(=O)N1N=CS1.NOCC(=O)O", "reactions_kcal_mol": [{"product": "NC(O)(NOCC(=O)O)N1N=CS1", "barrier": 47.0, "reaction_energy": 6.3, "error": 0.9, "type": "addition"}]}
{"reactant": "C[C@@H]1C[C@@]2(C)CC[C@H]2OO1", "reactions_kcal_mol": [{"product": "CC(=O)C[C@@]1(C)CC[C@H]1O", "barrier": 40.7, "reaction_energy": -58.6, "error": 2.0}]}
{"reactant": "CC(=O)NC(=O)NS(C)(=O)=O", "reactions_kcal_mol": [{"product": "C/C(O)=N\\C(=O)NS(C)(=O)=O", "barrier": 40.3, "reaction_energy": 7.8, "error": 0.8, "type": "[1,3] hydrogen shift"}, {"product": "CC(=O)N/C(O)=N\\S(C)(=O)=O", "barrier": 40.5, "reaction_energy": 7.6, "error": 0.8, "type": "[1,3] hydrogen shift"}, {"product": "CC(=O)NC(=O)N=S(C)(=O)O", "barrier": 46.0, "reaction_energy": 24.1, "error": 0.8, "type": "[1,3] hydrogen shift"}, {"product": "CC(=O)N=C=O.CS(=N)(=O)O", "barrier": 49.7, "reaction_energy": 43.6, "error": 0.8}, {"product": "CC(N)=O.CS(=O)(=O)N=C=O", "barrier": 54.3, "reaction_energy": 17.4, "error": 0.8}, {"product": "CC(=O)N=C=O.CS(N)(=O)=O", "barrier": 55.0, "reaction_energy": 18.9, "error": 0.8}, {"product": "C=S(=O)(O)NC(=O)NC(C)=O", "barrier": 73.3, "reaction_energy": 54.1, "error": 0.8, "type": "[1,3] hydrogen shift"}]}
{"reactant": "COc1ccc(NC(=O)Nc2ccncc2)cc1", "reactions_kcal_mol": [{"product": "COc1ccc(N=C=O)cc1.Nc1ccncc1", "barrier": 49.2, "reaction_energy": 18.4, "error": 1.3}]}
{"reactant": "C=C(S)S.CC(=N)Cl", "reactions_kcal_mol": [{"product": "CC(N)(Cl)CC(=S)S", "barrier": 13.7, "reaction_energy": -24.8, "error": 0.6, "type": "addition"}, {"product": "CC(Cl)NCC(=S)S", "barrier": 33.8, "reaction_energy": -19.6, "error": 0.6, "type": "addition"}, {"product": "C=C(Cl)NC(C)(S)S", "barrier": 45.0, "reaction_energy": -6.4, "error": 0.6, "type": "addition"}, {"product": "C=C(Cl)NCC(S)S", "barrier": 48.6, "reaction_energy": -7.3, "error": 0.6, "type": "addition"}]}
{"reactant": "CN1C=NB(C#N)C(=O)C1", "reactions_kcal_mol": [{"product": "CN1C=N[B-](C#N)(C#[O+])C1", "barrier": 24.8, "reaction_energy": 0.9, "error": 0.7, "type": "[1,2] shift of a group"}, {"product": "CN1C=NB(C#N)C(O)=C1", "barrier": 54.3, "reaction_energy": -15.4, "error": 0.7, "type": "[1,3] hydrogen shift"}, {"product": "C=NB(C#N)C(=O)/C=N/C", "barrier": 82.1, "reaction_energy": 17.5, "error": 0.7}, {"product": "C=NCC(=O)B(C#N)N=C", "barrier": 88.5, "reaction_energy": 20.7, "error": 0.7}]}
{"reactant": "[BH3-]O/C(OCC=C)=[O+]\\C", "reactions_kcal_mol": [{"product": "BOC(OC)OCC=C", "barrier": 14.1, "reaction_energy": -19.1, "error": 0.6, "type": "[1,3] hydrogen shift"}, {"product": "BOC(=O)OC.C=CC", "barrier": 28.2, "reaction_energy": -34.3, "error": 0.6, "type": "loss of propene"}, {"product": "BOC(=O)OCC=C.C", "barrier": 50.4, "reaction_energy": -37.4, "error": 0.7, "type": "loss of methane"}, {"product": "[BH3-][O+](C(=O)OC)C1CC1", "barrier": 57.4, "reaction_energy": 13.6, "error": 0.6}, {"product": "C=C=C.[BH3-][OH+]C(=O)OC", "barrier": 62.2, "reaction_energy": 31.8, "error": 0.7}]}
{"reactant": "N#CCNC(=O)NCC(=O)O", "reactions_kcal_mol": [{"product": "N#CCNC1(O)NCC(=O)O1", "barrier": 37.9, "reaction_energy": 20.1, "error": 0.8}, {"product": "N#CC/N=C(\\[O-])[NH2+]CC(=O)O", "barrier": 49.0, "reaction_energy": 29.2, "error": 0.8, "type": "[1,3] hydrogen shift"}, {"product": "N#CC/N=C(/O)NCC(=O)O", "barrier": 49.7, "reaction_energy": 15.9, "error": 0.8, "type": "[1,3] hydrogen shift"}, {"product": "N#CC[NH2+]/C([O-])=N/CC(=O)O", "barrier": 51.1, "reaction_energy": 34.5, "error": 0.8, "type": "[1,3] hydrogen shift"}, {"product": "N#CCN.O=C=NCC(=O)O", "barrier": 53.8, "reaction_energy": 24.3, "error": 0.8}, {"product": "N#CC/N=C1/NCC(O)(O)O1", "barrier": 58.9, "reaction_energy": 24.0, "error": 0.8}, {"product": "CNC(=O)NCC#N.O=C=O", "barrier": 78.5, "reaction_energy": -4.3, "error": 0.8, "type": "loss of carbon dioxide"}, {"product": "N=C1CN1C(=O)NCC(=O)O", "barrier": 90.3, "reaction_energy": 36.5, "error": 0.8}]}
{"reactant": "C=C1C(=N)C12CN2CN", "reactions_kcal_mol": [{"product": "CC1=C(C/N=C/N)C1=N", "barrier": 31.6, "reaction_energy": -36.9, "error": 0.7}, {"product": "C=C=C([NH-])C1=[N+](CN)C1", "barrier": 35.4, "reaction_energy": 34.8, "error": 0.7, "type": "ring opening"}, {"product": "CC1=C(C/N=C\\N)C1=N", "barrier": 39.4, "reaction_energy": -38.7, "error": 2.1}]}